Isomers by computed energy, kcal/mol (gas phase, no zero-point energy; best shapes found)

CC(=O)/N=C1/CCC(=O)CS1 < C=C1N=C(CC)SCC(=O)O1 < CC1=NC2(CC2)SCC(=O)O1 < CC12CCC(=N1)SCC(=O)O2 < C=C1OCCC(=S)/N=C(/C)O1 < C=C=NC1(SCC(=O)O)CC1 ≈ C/C(O)=N/C1(SC=C=O)CC1 < CC(N=C1CC1)OC(=O)C=S
0, 16 ± 1, 23 ± 1, 25 ± 1, 34 ± 1, 42 ± 1, 42 ± 1, 58 ± 1

CC1=C(N)NPS1 < C=C/C(N)=[NH+]\P[S-] < C=C[C-](N)/[NH+]=P\S < C=C=C(N)NPS
0, 20 ± 1, 27 ± 1, 35 ± 1

N=C=CC(=N)NO < N=C1CC(NO)=N1 < NC1=C/C(=N\O)N1 < N=C1C=C(NO)N1 < [NH-]C1=C/C(=N\O)[NH2+]1
0, 2 ± 1, 3 ± 1, 12 ± 1, 22 ± 1

C[C@@H]1C[C@]12OB(O)CP2 < CC1CB(O)CPC1=O < CC1(C=O)CB(O)CP1 < CC1CB(O)CP=C1O < CC1=C(O)PCB(O)C1 < CCCB(O)CP=C=O < C=PC(=O)C(C)CBO < C[C@@H]1CB(O)CP2O[C@@H]12
0, 9 ± 1, 13 ± 1, 17 ± 1, 18 ± 1, 22 ± 1, 42 ± 1, 53 ± 1

CC1=NS[SiH2]C(=O)C1=O < C=C1NS[SiH2]C(=O)C1=O < CC1=C([O-])C2(O)[SiH]=S2#[N+]1 < Cc1[nH][s+][siH]c(=O)c1[O-] < C=C=NS[SiH2]C(O)=C=O
0, 3 ± 1, 17 ± 1, 24 ± 2, 30 ± 1

Br/C=C\c1ccco1 < O=CC=C=C/C=C\Br < C=C=CC(=O)/C=C\Br
0, 29 ± 1, 31 ± 1

C/C=C1/NCC1(CO)CSC < CC#CC(CN)(CO)CSC < CC1NCC2(CO)C[S+](C)[C-]12
0, 7 ± 1, 41 ± 1

CN/C(C)=C(/S)C(=O)Cl < C/N=C(\C)C(S)C(=O)Cl < C/N=C(\C)[C@@H]1S[C@@]1(O)Cl
0, 9 ± 1, 22 ± 1

COC(N)(N)SCl < COC(N)(Cl)SN < COSC(N)(N)Cl
0, 2 ± 1, 8 ± 1

O=CCC1CCC(=S)O1 < O=C[C@H]1C(=S)CC[C@H]1O < O=C/C=C/CCC(=O)S < O=C/C=C(\S)CCC=O < CC[C@H]1OC(=S)[C@@H]1C=O < O=C[C@@H]1[C@H]2CC[C@]1(S)O2
0, 3 ± 1, 4 ± 1, 10 ± 1, 16 ± 1, 26 ± 1